[1,5] shift of a group, calculated (electronic energies, gas phase; closed-shell steps only; machine-learned potential)

(barrier; eV)
C/C=C(\CC)C(O)=C1CC1>>C=C1CC(C)C(CC)=C1O  1.68 ± 0.09
BN/C(=N/CO)C(C)=S>>BN/C(N=C)=C(\C)SO  1.93 ± 0.03
CC1C/C1=N/C#CO>>CC(O)=C=NC1=CC1  3.76 ± 0.03
C#C/C(C)=C\PC(C)C#CC>>CC#CC(C)C=C=C(C)C=P  2.44 ± 0.09
CC1=C(C)C(C)(S)C=N1>>CC1=CN=C(C)C1(C)S  1.53 ± 0.03
O=C(Cl)Cc1ccco1>>C=C1C=CC(C(=O)Cl)O1  3.11 ± 0.09